Calculated reactions (gas phase, electronic energies; closed-shell steps only)

**CC(C)(C#CCl)CO**

| product | barrier (kJ/mol) |
|---|---|
| C=O.CC(C)=C=CCl | 192 ± 2 |
| CC1(C)CO/C1=C/Cl | 303 ± 3 |
| CC1(C)COC=C1Cl | 331 ± 2 |
| CC(Cl)=C=C(C)CO | 349 ± 9 |
| C=O.CC(C)C#CCl | 394 ± 2 |
| CC(C)(O)CC#CCl | 422 ± 2 |
| C#CCl.C=C(C)CO | 428 ± 2 |
| CC(CO)CC#CCl | 489 ± 2 |

---

**N#CC[C@H]1CCC=C[C@H]1C#N**

| product | barrier (kJ/mol) |
|---|---|
| C=C/C=C\C#N.C=CCC#N | 282 ± 3 |

---

**CO[C@H]1C=CCC[C@@H]1S**

| product | barrier (kJ/mol) |
|---|---|
| C=O.SC1C=CCCC1 | 215 ± 3 |
| CO[C@H]1C[C@H]2CC[C@]21S | 339 ± 9 |

---

**CC(=O)C[C@H]1CCC=C[C@H]1Cl**

| product | barrier (kJ/mol) |
|---|---|
| C[C@]1(O)C[C@H]2CC=C[C@@H]1[C@H]2Cl | 199 ± 3 |
| C[C@@H]1C[C@H]2CC=C[C@@H](O1)[C@H]2Cl | 223 ± 3 |
| C=C(O)C[C@H]1CCC=C[C@H]1Cl | 292 ± 3 |
| CC(=O)/C=C/CC/C=C\CCl | 416 ± 3 |

---

**SC1CC=CCC1**

| product | barrier (kJ/mol) |
|---|---|
| C1C[C@@H]2CC[C@H]1S2 | 248 ± 9 |
| C1C[C@H]2C[C@@H](C1)S2 | 249 ± 9 |
| C=CCCCC=S | 249 ± 2 |
| C=CCCC(=C)S | 392 ± 2 |

---

**Clc1ccc(C2CC=CCC2)cc1**

| product | barrier (kJ/mol) |
|---|---|
| ClC1C=CC(=C2CC=CCC2)C=C1 | 404 ± 4 |

---

**ClCC1C=CCCC1**

| product | barrier (kJ/mol) |
|---|---|
| C=C1C=CCCC1.Cl | 242 ± 2 |
| C=CCC(C=C)CCl | 377 ± 2 |
| CC/C=C\C=C\CCl | 408 ± 9 |

---

**C=CCC1CC=CCC1**

| product | barrier (kJ/mol) |
|---|---|
| C[C@H]1C[C@H]2C=C[C@@H]1CC2 | 223 ± 2 |

---

**COC[C@H]1C=CCC[C@H]1N**

| product | barrier (kJ/mol) |
|---|---|
| C=C/C=C/COC.C=CN | 255 ± 3 |
| COCC1=CCCC=C1.N | 324 ± 3 |

---

**Nc1ccc(C2C=CCCC2)cc1**

| product | barrier (kJ/mol) |
|---|---|
| C=C.C=C/C=C/c1ccc(N)cc1 | 261 ± 4 |

---

**OCC[C@H]1CCC=C[C@H]1CCl**

| product | barrier (kJ/mol) |
|---|---|
| C=C1C=CCCC1CCO.Cl | 241 ± 3 |
| CCl.OCCC1C=CC=CC1 | 351 ± 3 |
| C=O.C[C@H]1CCC=C[C@H]1CCl | 384 ± 3 |
| OC[C@@H]1[C@@H]2CC[C@H]1[C@H](CCl)C2 | 456 ± 3 |

---

**CC(=O)C1C=CCCC1**

| product | barrier (kJ/mol) |
|---|---|
| C[C@]1(O)[C@H]2C=CCC[C@H]21 | 190 ± 2 |
| C1=CCCC=C1.CC=O | 263 ± 2 |
| C/C(O)=C1/C=CCCC1 | 280 ± 2 |
| C=C(O)C1C=CCCC1 | 287 ± 2 |
| C=C1O[C@H]2CCC[C@@H]1C2 | 308 ± 8 |
| C1=CCCCC1.C=C=O | 312 ± 2 |